Calculated reactions (gas phase, no zero-point energy; relative to separate molecules; closed-shell steps only)

product, barrier (eV)

# CC[C@]1(C#CF)O[C@H](C)O1
CC=O.CCC(=O)C#CF	1.61 ± 0.03  (retro-[2+2] cycloaddition)
CCC(=C=CF)OC(C)=O	2.03 ± 0.03
CCC1=C=C(F)OC(C)O1	2.12 ± 0.03  ([1,3] shift of a group)


# CC(C(=O)O)=C1CC1
C=C1COC(O)=C1C	1.74 ± 0.01  ([1,5] shift of a group)
CC(C1=CC1)=C(O)O	2.27 ± 0.01  ([1,5] hydrogen shift)
C=C(C)C(=C)C(=O)O	2.40 ± 0.09
CC=C1CC1.O=C=O	3.00 ± 0.02  (loss of carbon dioxide)


# BC(C)C(=O)CBr
CCBC(=O)CBr	1.59 ± 0.02
BC(C)CC(=O)Br	3.09 ± 0.02
BC(C)=C=O.CBr	3.39 ± 0.02  (loss of bromomethane)


# CCC(N)N(CC)OC
CC/N=C(/N)CC.CO	2.80 ± 0.03  (loss of methanol)
C/C=C/N(CC)OC.N	3.28 ± 0.03  (loss of ammonia)
CC.CCN(C=N)OC	4.64 ± 0.03  (loss of ethane)


# C/C=C(/C)N=N.COCC(C)=N
COC[C@@]1(C)NN=C(C)[C@@H](C)N1	1.50 ± 0.04  ([4+2] cycloaddition)
C=C(COC)NC(C)(CC)N=N	1.90 ± 0.04  (addition)


# C[C@@]1(Cl)CCC=N[C@H]1NN
CC1(Cl)C=NC=CC1.NN	2.01 ± 0.03
CC1=C(NN)N=CCC1.Cl	2.13 ± 0.03  (loss of hydrogen chloride)
CC1=CCC=NC1NN.Cl	2.25 ± 0.03  (loss of hydrogen chloride)
CC(Cl)(/C=N/N)CCC=N	2.32 ± 0.03


# CCSC/C(Br)=N/CS
CCSC/C(Br)=[NH+]/C[S-]	1.78 ± 0.03  ([1,3] hydrogen shift)
C=C(Br)NCS.CC=S	2.07 ± 0.03
CCS/C=C(\Br)NCS	3.13 ± 0.03  ([1,3] hydrogen shift)


# P/C=C/CSCl.S=CC1C=N1
P=C[C@@H](CSCl)[C@@H](S)[C@@H]1C=N1	0.82 ± 0.03  (addition)
P[C@@H](/C=C\SCl)SC[C@H]1C=N1	0.98 ± 0.04  (addition)
P[C@@H](/C=C\SCl)[C@H](S)[C@H]1C=N1	0.99 ± 0.03  (addition)
P[C@@H](/C=C\SCl)[C@@H]1N[C@H]1C=S	1.05 ± 0.03  (addition)
P[C@@H](/C=C\SCl)[C@H]1N[C@H]1C=S	1.19 ± 0.03  (addition)
PCC(CSCl)S/C=C1C=N\1	1.48 ± 0.03  (addition)